Computed reactions and barriers (gas phase, electronic energies; relative to separate molecules; machine-learned potential, ±0.8 kcal/mol)

CC(SCl)[CH:4]=[O:5].O=[C:3]1N[PH:2]C1=[CH2:1] → C[C@@H](SCl)[C@H:4]([CH2:1]C1=[P:2]2=[NH+][C@:3]12[O-])[OH:5] (two become one): broken P2-H6; formed C1-C4, P2-C3, H6-O5; barrier 28.4 kcal/mol   energy change -15.1 kcal/mol

C=C1C(=O)N[PH:1]1.CC(SCl)[CH:2]=[O:3] → C=C1C(=O)N[P:1]1[O:3][CH2:2]C(C)SCl (addition): broken P1-H4; formed P1-O3, H4-C2; barrier 30.6 kcal/mol   energy change -34.4 kcal/mol

N1[PH:2]C(=[CH2:1])[C:3]1=[O:4].O=CC(SCl)[CH3:5] → O=CC(SCl)[CH2:5][CH2:1]C1=[PH:2]2N[C:3]12[OH:4] (two become one): broken C5-H6; formed C1-C5, P2-C3, O4-H6; barrier 69.2 kcal/mol   energy change +0.3 kcal/mol